Loss of fluoromethane: 6 computed examples (gas phase, no zero-point energy; products apart, ions in contact; closed-shell steps only; from a machine-learned potential, ±0.6 kcal/mol)

barrier, reaction energy in kcal/mol
CC1(CF)OC1=[NH2+]>>C=C1OC1=[NH2+].CF  100.4  40.3
O[C@H](CF)[C@H]1C=C1P>>CF.O=CC1C=C1P  105.1  14.0
CC(F)OCF>>CC(=O)F.CF  106.0  1.2
C=[N+](C)CC(F)(F)F>>C=NC[C+](F)F.CF  80.7  65.1
C=[N+](C)COC(F)(F)F>>C=NC[O+]=C(F)F.CF  83.8  53.9
CCB(S)C(=S)CF>>CCB1SC1=S.CF  70.9  26.8